Calculated reactions, lowest barriers found (gas phase, no zero-point energy; products apart)

Reactant: C=CSC(C=C)CC(C)=O
Product: CC(=O)C/C=C/CCC=S
Barrier: 23.4 ± 0.7 kcal/mol
Reaction energy: -3.7 ± 0.7 kcal/mol

Reactant: C=CSC(C=C)CC(C)=O
Product: C=C/C=C/C(C)=O.CC=S
Barrier: 41.9 ± 0.7 kcal/mol
Reaction energy: 13.9 ± 0.7 kcal/mol

Reactant: C=CSC(C=C)CC(C)=O
Product: C/C=C/CC(C)=O.C=C=S
Barrier: 44.5 ± 0.7 kcal/mol
Reaction energy: 19.9 ± 0.7 kcal/mol

Reactant: C=CSC(C=C)CC(C)=O
Product: C=CSC1CCOC(=C)C1
Barrier: 63.7 ± 0.7 kcal/mol
Reaction energy: 0.6 ± 0.7 kcal/mol

Reactant: C=CSC(C=C)CC(C)=O
Product: C=CS[C@H]1C=C(C)O[C@@H]1C
Barrier: 69.9 ± 0.7 kcal/mol
Reaction energy: -5.9 ± 0.7 kcal/mol

Reactant: C=CSC(C=C)CC(C)=O
Product: C=C(C)O.C=C=CSC=C
Barrier: 71.6 ± 0.7 kcal/mol
Reaction energy: 44.7 ± 0.7 kcal/mol

Reactant: C=CSC(C=C)CC(C)=O
Product: C=CSC(=C)C=C.CC=O
Barrier: 77.8 ± 0.7 kcal/mol
Reaction energy: 25.7 ± 0.7 kcal/mol

Reactant: C=CSC(C=C)CC(C)=O
Product: C=CSC1C=C(C)OCC1
Barrier: 87.8 ± 2.1 kcal/mol
Reaction energy: -5.0 ± 0.7 kcal/mol

Reactant: C=CC(CC(=O)O)S/C=C/P(C)C
Product: CP(C)C(C=S)C/C=C/CC(=O)O
Barrier: 26.1 ± 0.9 kcal/mol
Reaction energy: -1.4 ± 0.9 kcal/mol

Reactant: C=CC(CC(=O)O)S/C=C/P(C)C
Product: C=C(O)OC/C=C/S/C=C/P(C)C
Barrier: 61.5 ± 0.9 kcal/mol
Reaction energy: 34.3 ± 0.9 kcal/mol

Reactant: C=CC(CC(=O)O)S/C=C/P(C)C
Product: C=CC(C)S/C=C/P(C)C.O=C=O
Barrier: 81.5 ± 0.9 kcal/mol
Reaction energy: -5.9 ± 0.9 kcal/mol

Reactant: CC(O)(Cl)CC=N
Product: CC(=O)CC(N)Cl
Barrier: 17.7 ± 0.5 kcal/mol
Reaction energy: -7.2 ± 0.5 kcal/mol

Reactant: CC(O)(Cl)CC=N
Product: CC(=O)/C=C\N.Cl
Barrier: 27.6 ± 0.5 kcal/mol
Reaction energy: 2.0 ± 0.5 kcal/mol

Reactant: CC(O)(Cl)CC=N
Product: C=CN.CC(=O)Cl
Barrier: 30.4 ± 0.5 kcal/mol
Reaction energy: 13.6 ± 0.5 kcal/mol

Reactant: CC(O)(Cl)CC=N
Product: CC(=O)CC=N.Cl
Barrier: 36.6 ± 0.5 kcal/mol
Reaction energy: 12.3 ± 0.5 kcal/mol

Reactant: CC(O)(Cl)CC=N
Product: CC(O)(Cl)/C=C\N
Barrier: 65.9 ± 0.5 kcal/mol
Reaction energy: 3.5 ± 0.5 kcal/mol